Computed reactions and barriers (gas phase, electronic energies; reactants and products apart; from a machine-learned potential, ±0.5 kcal/mol)

C#CC[C:1](=O)[OH:2].F[B:3](F)[F:4] → C#CC[C:1](=O)[F:4].F[B:3](F)[OH:2] (exchange): broken C1–O2, B3–F4; formed C1–F4, O2–B3; barrier 26.8 kcal/mol; ΔE 17.5 kcal/mol

C#CCC(=[O:1])[OH:2].F[B:3](F)F → C#CC/C([OH:1])=[O+:2]/[B-:3](F)(F)F (addition): broken O2–H4; formed O1–H4, O2–B3; barrier 27.8 kcal/mol; ΔE -13.1 kcal/mol

F[B:3](F)[F:4].O=C(O)C[C:1]#[CH:2] → O=C(O)C/[C:1](=[CH:2]/[B:3](F)F)[F:4] (two become one): broken B3–F4; formed C1–F4, C2–B3; barrier 32.8 kcal/mol; ΔE -0.6 kcal/mol

F[B:3](F)[F:4].O=[C:1](CS)[OH:2] → F[B:3](F)[OH:2].O=[C:1](CS)[F:4] (exchange): broken C1–O2, B3–F4; formed C1–F4, O2–B3; barrier 25.9 kcal/mol; ΔE 17.8 kcal/mol

F[B:3](F)F.SCC(=[O:1])[OH:2] → F[B-:3](F)(F)/[O+:2]=C(/CS)[OH:1] (addition): broken O2–H4; formed O1–H4, O2–B3; barrier 27.8 kcal/mol; ΔE -14.1 kcal/mol

C1=C[CH:4]=C[CH2:3]1.O=C(O)C[CH:1]=[CH2:2] → O=C(O)C[CH:1]([CH3:2])[CH:4]1C=C[CH:3]=C1 (addition): broken C3–H5; formed C1–C4, C2–H5; barrier 29.9 kcal/mol; ΔE -25.8 kcal/mol

C1=C[CH:4]=[CH:3]C1.O=C(O)[CH2:1]C=[CH2:2] → O=C(O)/[CH:1]=C/[CH2:2][CH:4]1C=CC[CH2:3]1 (addition): broken C1–H5; formed C2–C4, H5–C3; barrier 30.2 kcal/mol; ΔE -22.9 kcal/mol

C1=C[CH:3]=[CH:4]C1.C=CCC(=[O:1])[OH:2] → C=CCC([O:1][CH:3]1C=CC[CH2:4]1)=[O:2] (addition): broken O2–H5; formed O1–C3, H5–C4; barrier 32.5 kcal/mol; ΔE -11.9 kcal/mol

C1=C[CH:4]=[CH:3]C1.C=C[CH2:1]C(O)=[O:2] → C=C/[CH:1]=C(/O)[O:2][CH:3]1CC=C[CH2:4]1 (addition): broken C1–H5; formed O2–C3, H5–C4; barrier 43.8 kcal/mol; ΔE 9.4 kcal/mol

C1=[CH:3]C[CH:4]=C1.CC(=O)CC[C:1](O)=[O:2] → CC(=O)CC[C@@:1]1(O)[O:2][C@H:3]2C=C[C@@H:4]1C2 ([4+2] cycloaddition): formed C1–C4, O2–C3; barrier 37.1 kcal/mol; ΔE 5.8 kcal/mol

C1=[CH:2]C[CH:3]=C1.CC(=O)C[CH2:1]C(=O)O → CC(=O)C[C@@H:1](C(=O)O)[C@H:3]1C=C[CH2:2]C1 (addition): broken C1–H4; formed C1–C3, H4–C2; barrier 49.1 kcal/mol; ΔE -18.5 kcal/mol

C1=[CH:2]C[CH:3]=C1.O=C(O)CCC(=O)[CH3:1] → O=C(O)CCC(=O)[CH2:1][CH:3]1C=C[CH2:2]C1 (addition): broken C1–H4; formed C1–C3, H4–C2; barrier 53.7 kcal/mol; ΔE -18.3 kcal/mol